[1,3] shift of a group, calculated (gas phase, electronic energies; closed-shell steps only; from a machine-learned potential)

reaction energy, barrier in kcal/mol
CC1=C(C)[C@H]2C[C@@H]1C2>>CC1=CC[C@@H]2C[C@]12C  -17.5 ± 0.3  39.6 ± 2.0
NC(=O)C1C=C1>>Nc1ccco1  -30.9 ± 0.4  42.0 ± 2.1
CS(=O)(=O)C1C=C1F>>CS1(=O)=CC(F)=CO1  2.3 ± 0.6  42.6 ± 2.1
C=CC(Cl)OC(=O)F>>O=C(F)O/C=C\CCl  -0.6 ± 0.6  52.2 ± 0.6
CC#CCSC>>C=C=C(C)SC  -1.3 ± 0.5  56.9 ± 0.5
CO/C(F)=N/C(O)O>>CN(C(=O)F)C(O)O  -23.6 ± 0.6  59.6 ± 0.6
CS(=O)CSCCl>>CSCS(=O)CCl  3.8 ± 0.5  69.1 ± 0.5
CC/C(Br)=C(/Cl)OC>>CCC(C)(Br)C(=O)Cl  -31.1 ± 0.6  72.9 ± 0.6
CSN(C)C1=NC1=O>>CS/N=C1\C(=O)N1C  9.3 ± 0.6  73.7 ± 2.1
CSCSC>>C[S+](C)C[S-]  35.5 ± 0.4  74.6 ± 0.4